Calculated reaction energies (gas phase, electronic energies; ±0.6 kcal/mol)

Reactions of CC(=O)[C@H]1C[C@]1(C)P

| product | reaction energy (kcal/mol) |
|---|---|
| C=C(P)C/C=C(/C)O | 7.5 |
| C=C(O)[C@H]1C[C@]1(C)P | 13.7 |
| C/C(O)=C1/CC1(C)P | 20.8 |
| C=C(P)CCC(C)=O | -2.3 |
| CC(=O)C(C)C(C)=P | -5.1 |